Calculated reactions, lowest barriers found (electronic energies, gas phase; reactants and products apart; ±3 kJ/mol)

Reactant: BC1(C)CN1.C=NOC(=O)F
Product: C=NOBC1(C)CN1.O=CF
Barrier: 83 kJ/mol
Reaction energy: -158 kJ/mol